Calculated reactions, lowest barriers found (gas phase, electronic energies; relative to separate molecules; closed-shell steps only; from a machine-learned potential, ±0.03 eV)

Start: COC(=O)OS.ClC1C=C1
* COC(=O)OS[C@@H]1C[C@@H]1Cl, barrier 2.53 eV, ΔE -2.05 eV  (addition)
* CO[C@@H](OS)O[C@H]1C=C1Cl, barrier 2.59 eV, ΔE +0.62 eV  (addition)
* CO[C@@](O)(OS)C1=C[C@@H]1Cl, barrier 2.64 eV, ΔE +0.17 eV  (addition)